Easiest reactions found, calculated (gas phase, electronic energies; relative to separate molecules; from a machine-learned potential, ±0.04 eV)

C=CN(C)C.CN(C)CC=C=O

| product | reaction energy (eV) | barrier (eV) |
|---|---|---|
| CC(OC#CCN(C)C)N(C)C | 0.50 | 1.32 |
| CN(C)/C=C\C(=O)CCN(C)C | -1.35 | 2.31 |